Calculated barriers (gas phase, no zero-point energy; relative to the pair in contact; machine-learned potential)

OC[CH2:1][Br:2].[Cl-:3]>>OC[CH2:1][Cl:3].[Br-:2]
broken C1-Br2; formed C1-Cl3
barrier 17.6 ± 0.5 kcal/mol

O[CH2:3][CH2:1][Br:2].[Cl-:4]>>O[CH:3]=[CH2:1].[Br-:2].[ClH:4]
broken C1-Br2, C3-H5; formed H5-Cl4
barrier 35.2 ± 0.4 kcal/mol

[CH2:1]([Br:2])[CH2:3][OH:4].[Cl-:5]>>[Br-:2].[CH3:1][CH:3]=[O:4].[ClH:5]
broken C1-Br2, C3-H6, O4-H7; formed C1-H6, H7-Cl5
barrier 40.8 ± 0.4 kcal/mol

O[CH2:1][CH2:2][Br:3].[Cl-]>>O[CH:1]=[CH2:2].[BrH:3].[Cl-]
broken C1-H4, C2-Br3; formed Br3-H4
barrier 44.2 ± 0.4 kcal/mol

BrC[CH2:1][OH:2].[Cl-]>>BrC[CH:1]=[O:2].[Cl-].[H:3][H:4]
broken C1-H3, O2-H4; formed H3-H4
barrier 59.6 ± 0.4 kcal/mol

BrC[CH2:1][OH:2].[Cl-:3]>>BrC[CH2:1][Cl:3].[OH-:2]
broken C1-O2; formed C1-Cl3
barrier 61.3 ± 0.3 kcal/mol

CC#C[CH2:1][Br:2].[Cl-:3]>>CC#C[CH2:1][Cl:3].[Br-:2]
broken C1-Br2; formed C1-Cl3
barrier 9.6 ± 0.4 kcal/mol

C[C:3]#C[CH2:1][Br:2].[Cl-:4]>>C[C:3](=C=[CH2:1])[Cl:4].[Br-:2]
broken C1-Br2; formed C3-Cl4
barrier 17.9 ± 0.5 kcal/mol

C(#C[CH3:3])[CH2:1][Br:2].[Cl-:4]>>C(=C=[CH2:3])=[CH2:1].[Br-:2].[ClH:4]
broken C1-Br2, C3-H5; formed H5-Cl4
barrier 25.4 ± 0.4 kcal/mol

C[C:2]#C[CH2:1]Br.[Cl-]>>C[CH:2]=C=[CH:1]Br.[Cl-]
broken C1-H3; formed C2-H3
barrier 45.2 ± 0.5 kcal/mol

[CH3:1][Br:2].[Cl-:3]>>[Br-:2].[CH3:1][Cl:3]
broken C1-Br2; formed C1-Cl3
barrier 8.8 ± 0.2 kcal/mol